Easiest reactions found, calculated (gas phase, no zero-point energy; reactants and products apart; closed-shell steps only; from a machine-learned potential)

Reactions of C[C@@H]1C[Si@H]1S.OCC1(O)C=C1
  CC(C)[SiH]([S-])[OH+]C1(CO)C=C1   barrier 91 ± 3 kJ/mol   reaction energy -188 ± 3 kJ/mol
  CCC[SiH]([S-])[OH+]CC1(O)C=C1   barrier 140 ± 3 kJ/mol   reaction energy -190 ± 3 kJ/mol
Reactions of CNN(C)CO
  C=O.CNNC   barrier 187 ± 2 kJ/mol   reaction energy +94 ± 2 kJ/mol
  C.C/[N+]([NH-])=C/O   barrier 290 ± 9 kJ/mol   reaction energy +76 ± 2 kJ/mol
  C=NCO.CN   barrier 295 ± 2 kJ/mol   reaction energy 0 ± 2 kJ/mol
  CNN(C)C=O.[H][H]   barrier 323 ± 2 kJ/mol   reaction energy +41 ± 2 kJ/mol
  C=NNC.CO   barrier 393 ± 2 kJ/mol   reaction energy +71 ± 2 kJ/mol